Computed reactions, easiest found (gas phase, electronic energies; reactants and products apart; closed-shell steps only; machine-learned potential)

# CO[C]C1=C(O)C1
- CO/C=C1\CC1=O: ΔE = -48.4 ± 0.3 kcal/mol, Ea = 27.7 ± 0.3 kcal/mol
- CO[C]C1CC1=O: ΔE = -16.9 ± 0.3 kcal/mol, Ea = 65.6 ± 0.3 kcal/mol

---

# CC(=N)C(N)S.CC(=O)C1=NN1
- CC(=N)C(N)SNC(=N)C(C)=O: ΔE = -71.6 ± 0.8 kcal/mol, Ea = 18.3 ± 2.2 kcal/mol
- CC(=N)C(N)SN1N/C1=C(\C)O: ΔE = -6.6 ± 0.8 kcal/mol, Ea = 34.6 ± 0.8 kcal/mol

---

# C=C(CCl)NC
- C/N=C(/C)CCl: ΔE = 0.2 ± 0.4 kcal/mol, Ea = 65.1 ± 0.4 kcal/mol
- CN/C(C)=C\Cl: ΔE = -0.1 ± 0.4 kcal/mol, Ea = 68.7 ± 0.4 kcal/mol
- C=C([CH-]Cl)[NH2+]C: ΔE = 56.7 ± 0.4 kcal/mol, Ea = 73.5 ± 0.4 kcal/mol
- [CH-]=C(CCl)[NH2+]C: ΔE = 64.6 ± 0.4 kcal/mol, Ea = 74.1 ± 0.4 kcal/mol

---

# C=CC(O)NCC
- C=CC=O.CCN: ΔE = 10.5 ± 0.5 kcal/mol, Ea = 38.7 ± 0.5 kcal/mol
- C=C/C=N/CC.O: ΔE = 7.4 ± 0.5 kcal/mol, Ea = 48.8 ± 0.5 kcal/mol
- C=C=CNCC.O: ΔE = 25.9 ± 0.5 kcal/mol, Ea = 61.5 ± 0.5 kcal/mol
- C=C.CCNC=O: ΔE = -1.4 ± 0.5 kcal/mol, Ea = 73.0 ± 0.5 kcal/mol

---

# C[C@@]12C[C@@]1(N)C2=C=O
- C=C(N)C(C)=C=C=O: ΔE = -34.0 ± 0.6 kcal/mol, Ea = 25.8 ± 0.6 kcal/mol
- C=C1CC(N)=C1C=O: ΔE = -44.9 ± 0.6 kcal/mol, Ea = 34.6 ± 0.6 kcal/mol
- C=C1CC1(N)C#CO: ΔE = 14.4 ± 0.6 kcal/mol, Ea = 52.4 ± 0.6 kcal/mol

---

# CC/C(N=N)=C(\CCl)OC
- CC/C(=N/NC)C(=O)CCl: ΔE = -22.6 ± 0.7 kcal/mol, Ea = 61.4 ± 0.7 kcal/mol
- CC/C=C(/CCl)OC.N#N: ΔE = -50.5 ± 0.7 kcal/mol, Ea = 62.3 ± 0.7 kcal/mol

---

# C=C[C@@H]1CN[C@H](O)C1
- C=CC(CN)CC=O: ΔE = 6.4 ± 0.6 kcal/mol, Ea = 40.0 ± 0.6 kcal/mol
- C=CC1CC=NC1.O: ΔE = 8.4 ± 0.6 kcal/mol, Ea = 49.3 ± 0.6 kcal/mol
- C=C[C@H]1[CH-][C@@H](O)[NH2+]C1: ΔE = 69.8 ± 0.6 kcal/mol, Ea = 78.9 ± 0.6 kcal/mol
- C[C@@H]1[C@H]2C[C@@H](O)N1C2: ΔE = 16.3 ± 0.6 kcal/mol, Ea = 93.7 ± 0.6 kcal/mol
- C=CC(C)C/N=C\O: ΔE = 5.6 ± 0.6 kcal/mol, Ea = 95.0 ± 0.6 kcal/mol

---

# CPC(N)N=O.OC#CCPO
- CPC(N)N(O)C(=C=O)CPO: ΔE = -41.5 ± 0.8 kcal/mol, Ea = 16.7 ± 0.9 kcal/mol
- CP/C(N)=N\O/C(=C/O)CPO: ΔE = -56.5 ± 0.8 kcal/mol, Ea = 32.6 ± 0.8 kcal/mol
- CP1C(N)N1O.O=C=CCPO: ΔE = -29.9 ± 0.8 kcal/mol, Ea = 44.5 ± 0.8 kcal/mol

---

# COC#CC=C=N
- COC=C=CC#N: ΔE = -31.4 ± 0.5 kcal/mol, Ea = 49.2 ± 0.5 kcal/mol
- COC#CC1C=N1: ΔE = 18.9 ± 0.5 kcal/mol, Ea = 62.4 ± 0.5 kcal/mol
- N=CC=C=C1CO1: ΔE = -1.2 ± 0.5 kcal/mol, Ea = 79.6 ± 0.5 kcal/mol

---

# CCS[C@@]1(Cl)COC[C@@H](N)O1
- CCSC1=COCC(N)O1.Cl: ΔE = 12.8 ± 0.8 kcal/mol, Ea = 31.7 ± 0.8 kcal/mol
- CCSC1(Cl)COC=CO1.N: ΔE = 20.0 ± 0.8 kcal/mol, Ea = 80.1 ± 0.8 kcal/mol

---

# CSc1cocn1
- [C-]#[N+]/C(=C\O)SC: ΔE = 28.3 ± 0.5 kcal/mol, Ea = 66.5 ± 0.5 kcal/mol
- C[n+]1cocc1[S-]: ΔE = 16.5 ± 0.5 kcal/mol, Ea = 73.5 ± 0.5 kcal/mol
- C1N=C2SCC2O1: ΔE = 27.2 ± 0.5 kcal/mol, Ea = 95.9 ± 0.5 kcal/mol

---

# C[C@@]1([C@H](F)Cl)N=C1Br
- C[C@](Br)(C#N)[C@H](F)Cl: ΔE = -33.6 ± 0.6 kcal/mol, Ea = 34.8 ± 2.1 kcal/mol
- C/C(=N\[C]Br)C(F)Cl: ΔE = 9.7 ± 0.6 kcal/mol, Ea = 43.1 ± 0.6 kcal/mol
- C[C@]1(Cl)C(Br)=N[C@@H]1F: ΔE = -17.6 ± 0.6 kcal/mol, Ea = 43.5 ± 0.6 kcal/mol
- C[C@@]1(F)N=C(Br)[C@H]1Cl: ΔE = -19.6 ± 0.6 kcal/mol, Ea = 74.2 ± 0.6 kcal/mol